Computed reactions, easiest found (gas phase, no zero-point energy; reactants and products apart)

reactant: O=C(CO)CC(O)F
product: C=C(O)CO.O=CF
reaction energy: 20.7 ± 0.6 kcal/mol
barrier: 37.0 ± 0.6 kcal/mol

reactant: O=C(CO)CC(O)F
product: F.O=CCC(=O)CO
reaction energy: 13.1 ± 0.6 kcal/mol
barrier: 44.4 ± 0.6 kcal/mol

reactant: O=C(CO)CC(O)F
product: F.O=C(/C=C/O)CO
reaction energy: 14.9 ± 0.6 kcal/mol
barrier: 53.8 ± 0.6 kcal/mol

reactant: O=C(CO)CC(O)F
product: OC/C(O)=C\C(O)F
reaction energy: 14.5 ± 0.6 kcal/mol
barrier: 69.7 ± 0.6 kcal/mol

reactant: O=C(CO)CC(O)F
product: O/C=C(/O)CC(O)F
reaction energy: 12.5 ± 0.6 kcal/mol
barrier: 71.0 ± 0.6 kcal/mol

reactant: O=C(CO)CC(O)F
product: O.O=C(/C=C\F)CO
reaction energy: 21.8 ± 0.6 kcal/mol
barrier: 72.7 ± 0.6 kcal/mol

reactant: O=C(CO)CC(O)F
product: CC(=O)CO.O=CF
reaction energy: 7.6 ± 0.6 kcal/mol
barrier: 87.9 ± 0.6 kcal/mol


reactant: CC(=C=O)SS.CC1C=C1C=O
product: CC1=C([O-])C2C(C)C2(C=O)[S+]1S
reaction energy: -39.1 ± 0.8 kcal/mol
barrier: 18.0 ± 0.9 kcal/mol

reactant: CC(=C=O)SS.CC1C=C1C=O
product: C=C(SS)C(=O)[C@@H]1[C@H](C)[C@H]1C=O
reaction energy: -57.4 ± 0.8 kcal/mol
barrier: 21.8 ± 0.8 kcal/mol

reactant: CC(=C=O)SS.CC1C=C1C=O
product: C[C@@H]1C2=COC(=O)[C@](C)(SS)[C@@H]21
reaction energy: -46.1 ± 0.8 kcal/mol
barrier: 22.4 ± 0.9 kcal/mol

reactant: CC(=C=O)SS.CC1C=C1C=O
product: C=C(SS)C(=O)OCC1=CC1C
reaction energy: -25.7 ± 0.8 kcal/mol
barrier: 38.8 ± 0.8 kcal/mol


reactant: CN[C@@]1(C)COC(Br)=C[C@H]1C
product: C/C=C/C(=O)Br.C=C(C)NC
reaction energy: 8.4 ± 0.8 kcal/mol
barrier: 47.3 ± 0.8 kcal/mol

reactant: CN[C@@]1(C)COC(Br)=C[C@H]1C
product: CN[C@@]1(C)CO[C@]2(Br)C[C@H]1C2
reaction energy: 10.8 ± 0.8 kcal/mol
barrier: 79.8 ± 0.8 kcal/mol

reactant: CN[C@@]1(C)COC(Br)=C[C@H]1C
product: CN/C(C)=C(C)\C=C(\Br)OC
reaction energy: 18.4 ± 0.8 kcal/mol
barrier: 95.1 ± 0.8 kcal/mol

reactant: CN[C@@]1(C)COC(Br)=C[C@H]1C
product: CC/C=C(/Br)OC/C(C)=N/C
reaction energy: 15.2 ± 0.8 kcal/mol
barrier: 99.7 ± 0.8 kcal/mol

reactant: CN[C@@]1(C)COC(Br)=C[C@H]1C
product: CC/C=C(/Br)OC/C(C)=N\C
reaction energy: 16.4 ± 0.8 kcal/mol
barrier: 102.1 ± 0.8 kcal/mol

reactant: CN[C@@]1(C)COC(Br)=C[C@H]1C
product: C/N=C(\C)C(C)/C=C(/Br)OC
reaction energy: 14.8 ± 0.8 kcal/mol
barrier: 109.8 ± 0.8 kcal/mol


reactant: N=CC1CCC(=S)N1
product: N=CC1CCC(S)=N1
reaction energy: 9.4 ± 0.6 kcal/mol
barrier: 42.0 ± 0.6 kcal/mol

reactant: N=CC1CCC(=S)N1
product: N=C=CCCC(=N)S
reaction energy: 31.9 ± 0.6 kcal/mol
barrier: 80.5 ± 2.1 kcal/mol

reactant: N=CC1CCC(=S)N1
product: C=C(S)NC(=C)C=N
reaction energy: 28.4 ± 0.6 kcal/mol
barrier: 94.5 ± 2.1 kcal/mol

reactant: N=CC1CCC(=S)N1
product: CCC1C=NC(=S)N1
reaction energy: 1.0 ± 0.6 kcal/mol
barrier: 103.7 ± 0.6 kcal/mol

reactant: N=CC1CCC(=S)N1
product: CCC(=S)/N=C/C=N
reaction energy: 22.8 ± 0.6 kcal/mol
barrier: 113.6 ± 0.6 kcal/mol

reactant: N=CC1CCC(=S)N1
product: CCC(=S)/N=C\C=N
reaction energy: 24.5 ± 0.6 kcal/mol
barrier: 114.6 ± 0.6 kcal/mol